Easiest reactions found, calculated (gas phase, electronic energies; products apart; closed-shell steps only; machine-learned potential)

Reactions of CBC(C)(C#CC)NC
1. CC#C/C(=[NH+]\C)[BH-](C)C; Ea = 0.64 ± 0.03 eV, reaction energy +0.06 ± 0.03 eV  ([1,2] shift of a group)
2. C=N.CBC(C)=C=CC; Ea = 2.17 ± 0.03 eV, reaction energy +0.44 ± 0.03 eV
Reactions of C=C([SiH3])/C=C/CN
1. NCC1C=C([SiH3])C1; Ea = 1.93 ± 0.02 eV, reaction energy +0.42 ± 0.02 eV  (ring closure (ring of 4))
2. NCC/C=C1/C[SiH2]1; Ea = 2.73 ± 0.09 eV, reaction energy +0.80 ± 0.02 eV
3. C=CC(=C)[SiH3].C=N; Ea = 4.70 ± 0.02 eV, reaction energy +1.01 ± 0.02 eV
Reactions of B[C@@]12NC[C@@H](C[C@]1(C)Cl)O2
1. BC1=NC[C@H](O)C[C@]1(C)Cl; Ea = 2.53 ± 0.03 eV, reaction energy +0.01 ± 0.03 eV
2. CC1(Cl)CC=C[NH+]=C1[BH2-]O; Ea = 2.71 ± 0.03 eV, reaction energy -1.14 ± 0.03 eV
Reactions of CC[C@@H](O)C[C@H](C)[SiH3]
1. CC[C@@H]1C[C@H](C)[SiH2]O1.[H][H]; Ea = 1.77 ± 0.02 eV, reaction energy -0.52 ± 0.02 eV  (loss of hydrogen)
2. CCCCC(C)[SiH2]O; Ea = 3.01 ± 0.03 eV, reaction energy -1.69 ± 0.02 eV
3. CC(C)[SiH3].CCC=O; Ea = 3.82 ± 0.02 eV, reaction energy +0.55 ± 0.02 eV
4. CC.CC([SiH3])CC=O; Ea = 3.83 ± 0.02 eV, reaction energy +0.57 ± 0.02 eV  (loss of ethane)
Reactions of CC(C)(O)[C@@]1(NN)PC[C@@H]1O
1. CC(C)(O)/C(=N\N)C(O)CP; Ea = 1.95 ± 0.04 eV, reaction energy -0.07 ± 0.03 eV
2. CC(C)(O)C1(NN)C=CP1.O; Ea = 3.04 ± 0.03 eV, reaction energy +0.82 ± 0.03 eV  (loss of water)
3. CC(C)(O)[C-]([NH2+]N)C(O)C=P; Ea = 3.20 ± 0.03 eV, reaction energy +2.51 ± 0.03 eV
4. CPC(C=O)(NN)C(C)(C)O; Ea = 3.63 ± 0.03 eV, reaction energy -0.16 ± 0.03 eV
5. CC(C)(O)C(NN)PCC=O; Ea = 3.66 ± 0.03 eV, reaction energy -0.16 ± 0.03 eV
Reactions of C#C[C@@H](C)[C@H](F)C(C)C
1. C=C=CC.CC(C)=CF; Ea = 2.69 ± 0.03 eV, reaction energy +1.04 ± 0.03 eV
2. C#CC(C)C=C(C)C.F; Ea = 2.85 ± 0.03 eV, reaction energy +0.63 ± 0.03 eV  (loss of hydrogen fluoride)
3. C=C1C[C@H](C)[C@@H](F)[C@@H]1C; Ea = 3.49 ± 0.03 eV, reaction energy -1.26 ± 0.03 eV
4. C=C1C[C@@H](C)[C@@H](F)[C@@H]1C; Ea = 3.53 ± 0.03 eV, reaction energy -1.25 ± 0.03 eV
5. C=C1C[C@H]1[C@H](F)C(C)C; Ea = 4.56 ± 0.03 eV, reaction energy +0.20 ± 0.03 eV
Reactions of COC1(CN)CNC1
1. COCC1(CN)CN1; Ea = 3.76 ± 0.03 eV, reaction energy +0.07 ± 0.02 eV
Reactions of CCCC(C)(O)CO
1. C=C(CO)CCC.O; Ea = 2.86 ± 0.01 eV, reaction energy +0.74 ± 0.01 eV  (loss of water)
2. CC/C=C(/C)CO.O; Ea = 3.16 ± 0.01 eV, reaction energy +0.76 ± 0.01 eV  (loss of water)
3. CCC/C(C)=C/O.O; Ea = 3.18 ± 0.01 eV, reaction energy +0.55 ± 0.01 eV  (loss of water)
4. C.CCCC(=O)CO; Ea = 3.66 ± 0.01 eV, reaction energy +0.30 ± 0.01 eV  (loss of methane)
5. C=O.CCCC(C)O; Ea = 3.68 ± 0.09 eV, reaction energy +0.99 ± 0.01 eV  (loss of formaldehyde)
6. CC(=O)CO.CCC; Ea = 3.77 ± 0.01 eV, reaction energy +0.40 ± 0.01 eV
Reactions of O[C@@]1(S)CCC[C@@H]([SiH3])C1
1. O.[SiH3]C1CCCC(=S)C1; Ea = 1.72 ± 0.03 eV, reaction energy +0.51 ± 0.03 eV  (loss of water)
2. O=C1CCCC([SiH3])C1.S; Ea = 2.21 ± 0.03 eV, reaction energy +0.44 ± 0.03 eV  (loss of hydrogen sulfide)
3. CCCC([SiH3])CC(O)=S; Ea = 3.13 ± 0.03 eV, reaction energy +0.32 ± 0.03 eV
Reactions of C[C@@H]1C[C@H]1CCC#CO
1. C[C@@H]1C[C@H]1CCC=C=O; Ea = 2.63 ± 0.02 eV, reaction energy -1.28 ± 0.02 eV
2. C=C1CC1C.C=C=CO; Ea = 2.81 ± 0.02 eV, reaction energy +1.25 ± 0.02 eV
3. C/C=C(/C)CCC#CO; Ea = 3.21 ± 0.09 eV, reaction energy -0.33 ± 0.02 eV
4. CC(C)/C=C/CC#CO; Ea = 3.44 ± 0.02 eV, reaction energy -0.28 ± 0.02 eV
Reactions of NC(S)=C=CCN1OS1
1. [NH2+]=C(S)C1=CCN([O-])S1; Ea = 0.61 ± 0.03 eV, reaction energy -1.06 ± 0.09 eV  ([1,5] shift of a group)
2. NC(=S)/C=C/CN1OS1; Ea = 1.35 ± 0.03 eV, reaction energy -1.35 ± 0.03 eV  ([1,3] hydrogen shift)
Reactions of CCCC(C)(CC)NC
1. C=C(CC)CCC.CN; Ea = 3.12 ± 0.03 eV, reaction energy +0.77 ± 0.03 eV  (loss of methylamine)
2. C.CCC/C(CC)=N/C; Ea = 3.60 ± 0.09 eV, reaction energy +0.50 ± 0.03 eV  (loss of methane)
3. C=CC.CC[C-](C)[NH2+]C; Ea = 3.84 ± 0.03 eV, reaction energy +3.63 ± 0.03 eV  (loss of propene)
4. C=C.CCC(C)(C)NC; Ea = 4.11 ± 0.09 eV, reaction energy +1.05 ± 0.03 eV  (loss of ethylene)
5. CC.CCC/C(C)=N/C; Ea = 4.42 ± 0.03 eV, reaction energy +0.56 ± 0.03 eV  (loss of ethane)
6. CC.CCC/C(C)=N\C; Ea = 4.48 ± 0.03 eV, reaction energy +0.58 ± 0.03 eV  (loss of ethane)